Isomers by computed energy, eV (electronic energies, gas phase; best shapes found; machine-learned potential)

CCC1CCN=CNC1 < CCC1C[CH-][NH+]=CNC1 < CC[C@H]1CN[C@@H]2N[C@H]2C1
0.00, 1.65 ± 0.03, 2.42 ± 0.03

C[C@H]1CCN(C)[C@@H]1N < CCCCN(C)C=N < CNCCC(C)C=N
0.00, 0.21 ± 0.02, 0.59 ± 0.02

C[C@H]1CS[C@@]1(C)C#N < CC1=C=NSCC1C < C=CCSNC#CC
0.00, 1.89 ± 0.02, 2.37 ± 0.03

CP1CCCO1 < C=CCP(C)O < C=POCCC < C=CCOPC < C/P=C/CCO < C=PCCCO
0.00, 0.29 ± 0.02, 0.82 ± 0.02, 1.14 ± 0.02, 1.35 ± 0.02, 1.46 ± 0.02

CC1=CCC(SN)=C1 < C=C1C=C(SN)CC1 < CC1=C[C@]2(SN)C[C@H]12
0.00, 0.05 ± 0.02, 1.98 ± 0.02

CCC/C(=C\OC)CNC < CCC[C@H]1CN(C)[C@@H]1OC < CNCC1(COC)CCC1
0.00, 0.06 ± 0.03, 0.27 ± 0.03

CC[C@H]1O[C@H](Cl)NC[C@H]1C < CC[C@@H](O)[C@H](C)C/N=C\Cl < CC[C@@H](O)[C@H](C)C/N=C/Cl < C=C[C@@H](CC)O[C@H](Cl)NC
0.00, 0.49 ± 0.03, 0.58 ± 0.03, 1.04 ± 0.03

CC(=N)N(C)C(=N)C=N < CC(=N)N(C)C(N)=C=N < C=C(N)N(C)C(N)=C=N < C=C([NH-])N(C)C(=[NH2+])C=N
0.00, 0.83 ± 0.03, 1.30 ± 0.03, 1.53 ± 0.03

CSC(C=O)CC(C)=O < CS[C@H]1C=C(C)O[C@H]1O < CSC1=COC(C)(O)C1 < CS/C(=C/O)CC(C)=O < C=C1C[C@H](SC)[C@H](O)O1 < C=C(O)CC(C=O)SC
0.00, 0.16 ± 0.03, 0.19 ± 0.03, 0.25 ± 0.03, 0.35 ± 0.03, 0.60 ± 0.03

NC1(Br)CONS1 < N=C(Br)CONS < N=[S+]C(N)(Br)C[O-]
0.00, 0.50 ± 0.02, 1.43 ± 0.09